Computed reactions, easiest found (electronic energies, gas phase; from a machine-learned potential, ±0.5 kcal/mol)

reaction, barrier, reaction energy (kcal/mol)
O=C=NOC1=C[C]OC1>>C=C(C=C=O)ON=C=O,18.1,-38.8
C[C@@]12O[C@@H]1OC2=S>>CC1(C=O)SC1=O,22.4,-35.1
C[C@@]12O[C@@H]1OC2=S>>CC(=C=S)OC=O,28.7,-24.6